Calculated reactions, lowest barriers found (electronic energies, gas phase; ±0.3 kcal/mol)

# O=C1[C@@H]2C[C@H]1OCO2
* C=COCOC=C=O, Ea = 43.0 kcal/mol, energy change 17.6 kcal/mol
* O=COC1CC=C1O, Ea = 55.5 kcal/mol, energy change -15.1 kcal/mol
* O=C1C=CC1OCO, Ea = 72.5 kcal/mol, energy change -1.4 kcal/mol